Easiest reactions found, calculated (gas phase, no zero-point energy; closed-shell steps only; from a machine-learned potential)

CC1NOC(C)(C)CO1

| product | barrier (kcal/mol) | reaction energy (kcal/mol) | kind |
|---|---|---|---|
| CC(=N)OCC(C)(C)O | 60.9 ± 2.1 | -37.7 ± 0.6 |  |
| C/C=N/OC(C)(C)CO | 63.0 ± 0.7 | 1.2 ± 0.6 |  |
| CNC1OCC(C)(C)O1 | 79.5 ± 0.6 | -28.9 ± 0.6 |  |


C/N=C1\C=C=NC(O)C1

| product | barrier (kcal/mol) | reaction energy (kcal/mol) | kind |
|---|---|---|---|
| C/N=C(\CC#N)CC=O | 10.7 ± 0.6 | -40.4 ± 0.6 |  |
| C/N=C(\C=C=N)CC=O | 23.1 ± 0.6 | -20.8 ± 0.6 |  |
| CNC(/C=C\O)=C/C#N | 35.5 ± 0.6 | -42.3 ± 0.6 |  |
| C=NC1=CC=NC(O)C1 | 73.7 ± 0.6 | -35.0 ± 0.6 | [1,5] hydrogen shift |